Lowest calculated barriers found (electronic energies, gas phase; relative to separate molecules; products in contact; closed-shell steps only; machine-learned potential)

reaction, barrier, reaction energy (kcal/mol)
N#CN1[C@H]2CC(=S)[C@]21C(=O)F>>C=C([S-])C1(C(=O)F)C=[N+]1C#N  57.3 ± 2.1  52.6 ± 2.1
N#CN1[C@H]2CC(=S)[C@]21C(=O)F>>N#CN1[C]CC(=S)/C1=C(/O)F  72.2 ± 0.8  20.6 ± 0.9
N#CN1[C@H]2CC(=S)[C@]21C(=O)F>>N=C1N2[C@]3(C(=O)F)C(=S)C[C@]123  90.0 ± 0.8  33.5 ± 0.8
C#CCNCN.ClC#CC1=CS1>>C#CCNC=[NH2+].[S-]C=C=C=CCl  29.5 ± 0.8  -55.2 ± 0.8
NC1OCCC2=C3N=[PH]3C21Br>>NC1OCCC2=C1N=[PH]=C2Br  35.4 ± 2.2  -58.3 ± 0.8
NC1OCCC2=C3N=[PH]3C21Br>>N[C@H]1OCC[C@@H]2C#[N+][P-][C@]21Br  45.9 ± 2.1  6.8 ± 2.2
NC1OCCC2=C3N=[PH]3C21Br>>N=CC1(Br)C(CCO)=C2N=[PH]21  62.0 ± 0.8  9.7 ± 0.8
O=C=C1C(=O)COCC1=S>>O=C=C1C(=O)COC=C1S  59.6 ± 0.7  4.8 ± 0.7
O=C=C1C(=O)COCC1=S>>O=C=C1C(=S)COC=C1O  72.0 ± 0.7  14.4 ± 0.7
O=C=C1C(=O)COCC1=S>>C=C(S)C(=C=O)C(=O)C=O  73.6 ± 0.7  10.9 ± 0.7
O=C=C1C(=O)COCC1=S>>O=C[C@]12C(=O)CO[C@H]1C2=S  87.0 ± 0.7  35.6 ± 0.7
O=C=C1C(=O)COCC1=S>>O=C=C=C(O)COC=C=S  99.3 ± 0.8  55.9 ± 0.7
C/C=C(/O)P.O=NC(O)NO>>CC[C@](O)(P)O[C@@H](N=O)NO  40.4 ± 0.8  -13.6 ± 0.8
C=C1CCN1Cl.CNC1NCS1>>CN[C@H]1SCN1C[C@@H]1CCN1Cl  87.6 ± 0.8  -20.9 ± 0.8